Loss of chloromethane, calculated barrier and reaction energy (electronic energies, gas phase; relative to the pair in contact; products in contact; closed-shell steps only)

barrier, reaction energy in kcal/mol
C=[O+]C.CC(=O)O/C=C/CCl>>C=C/C=[O+]\C(C)=O.C=O.CCl  57.0 ± 0.8  +8.4 ± 0.8
C=[O+]C.FC(F)(F)c1ccc(/C=C/CCl)cc1>>C=C[CH+]c1ccc(C(F)(F)F)cc1.C=O.CCl  22.1 ± 1.2  +4.3 ± 1.2
C[Si](C)(C)/C=C/CCl.[C-]#N>>C#C[Si](C)(C)C.CCl.[C-]#N  69.6 ± 0.7  +24.2 ± 0.7
C=C/C=C/CCl.C=[O+]C>>C=C[CH+]C=C.C=O.CCl  52.4 ± 0.7  +5.6 ± 0.6
C=[O+]C.N/C=C/CCl>>C=CC=[NH2+].C=O.CCl  14.0 ± 0.6  -30.6 ± 0.6
CC(C)/C=C/CCl.[Cl-]>>C=C/C=C/C.CCl.[Cl-]  60.6 ± 0.6  +15.0 ± 0.6